Loss of isocyanic acid, calculated (electronic energies, gas phase; products apart, ions in contact; closed-shell steps only; machine-learned potential, ±2 kJ/mol)

barrier, reaction energy in kJ/mol
[BH3-][S+]=C=NCC(N)=O>>N=C=O.[BH3-]/[S+]=C/N=C  305  131
CC(C=N)C(N)=O>>C/C=C/N.N=C=O  153  82
C=C(Cl)/C=C/OC#N>>C#CC(=C)Cl.N=C=O  204  29
C/C(=C1\CC1OC=N)C(C)C>>CC(C)C(C)C1=CC1.N=C=O  253  25
COC[OH+]CC(N)=O>>COC[OH+]C.N=C=O  293  -26